Computed reactions, easiest found (electronic energies, gas phase; reactants and products apart; closed-shell steps only; from a machine-learned potential, ±0.7 kcal/mol)

{"reactant": "CNC1=NC(C)CC1(O)O", "reactions_kcal_mol": [{"product": "CNC1=NC(C)CC1=O.O", "barrier": 48.5, "reaction_energy": 5.6, "type": "loss of water"}, {"product": "CNC1=NC(C)C=C1O.O", "barrier": 68.8, "reaction_energy": 15.9, "type": "loss of water"}, {"product": "C=CCC(O)(O)C(=N)NC", "barrier": 74.3, "reaction_energy": 14.4}, {"product": "CN/C(=N/C(C)C)C(=O)O", "barrier": 83.2, "reaction_energy": 0.1}, {"product": "CN=C=NC(C)CC(O)O", "barrier": 100.8, "reaction_energy": 22.8}]}

{"reactant": "C/C(Br)=C1\\OC1=S", "reactions_kcal_mol": [{"product": "C/C(Br)=C1/SC1=O", "barrier": 20.4, "reaction_energy": -25.6, "type": "[1,3] shift of a group"}]}

{"reactant": "CC1(O)CP1.CCSC=O", "reactions_kcal_mol": [{"product": "CCSCOP1CC1(C)O", "barrier": 58.0, "reaction_energy": -13.9, "type": "addition"}]}